Calculated reactions (gas phase, electronic energies; ±0.8 kcal/mol)

Reactant: CC(O)(C#N)S(C)(=O)=O
Product: CC(=O)C#N.CS(=O)O
Barrier: 25.1 kcal/mol

Reactant: CC(O)(C#N)S(C)(=O)=O
Product: C=S(=O)(O)C(C)(O)C#N
Barrier: 65.1 kcal/mol

Reactant: CC(O)(C#N)S(C)(=O)=O
Product: C=C(C#N)S(C)(=O)=O.O
Barrier: 76.4 kcal/mol

Reactant: N#C[C@](O)(C[C@@H]1CO1)C(N)=O
Product: N#C[C@@]1(C[C@@H]2CO2)O[C@]1(N)O
Barrier: 44.2 kcal/mol

Reactant: N#C[C@](O)(C[C@@H]1CO1)C(N)=O
Product: N#C[C@](O)(C[C@@H]1CO1)C(=N)O
Barrier: 52.1 kcal/mol

Reactant: N#C[C@](O)(C[C@@H]1CO1)C(N)=O
Product: N=C=C(O)CC1CO1.N=C=O
Barrier: 63.5 kcal/mol

Reactant: N#C[C@](O)(C[C@@H]1CO1)C(N)=O
Product: N#CC(O)(/C=C/CO)C(N)=O
Barrier: 65.2 kcal/mol

Reactant: N#C[C@](O)(C[C@@H]1CO1)C(N)=O
Product: NC(=O)C(=O)CC1CO1.[C-]#[NH+]
Barrier: 83.1 kcal/mol

Reactant: N#C[C@](O)(C[C@@H]1CO1)C(N)=O
Product: N#C[C@H](O)C[C@@H]1CO1.N=C=O
Barrier: 94.3 kcal/mol